Computed reactions, easiest found (gas phase, electronic energies; products apart; from a machine-learned potential)

Start: C#CC(C)(SN)C(=C)O
  C#C/C(C)=C(\C)O.N=S   ΔE 1.47 ± 0.09 eV, barrier 1.80 ± 0.03 eV
  C=C(O)C1(C)SNC1=C   ΔE -0.40 ± 0.03 eV, barrier 2.96 ± 0.03 eV